Loss of ammonia: 12 computed examples (gas phase, electronic energies; closed-shell steps only; from a machine-learned potential, ±0.6 kcal/mol)

(barrier; kcal/mol)
C[C@H]1NO[C@H](N)N1>>CC1N=CON1.N  54.9
CCC(N)C=C=N>>C/C=C\C=C=N.N  78.2
N#COC(N)(N)O>>N.N#COC(N)=O  40.7
CCCCC(N)/C=C(/C)Br>>C=C(Br)/C=C/CCCC.N  73.2
C[SiH2][C@]1(O)C=C(O)[C@]1(N)O>>C[SiH2]C1(O)C=C(O)C1=O.N  39.7
CCCC1=CP(C)CC1N>>CCCc1ccp(C)c1.N  65.4
NCC1CN=NC1>>C=C1CN=NC1.N  69.0
N[C@H](O)[C@H](O)SO>>N.O=CC(O)SO  42.9
C[C@@H](Cl)[C@@H](C)C(C)(N)N>>C=C(N)[C@H](C)[C@@H](C)Cl.N  69.3
CCC(N)C=C=N>>CC/C=C\C#N.N  34.2
CCCC(=S)C(C)(N)F>>C=C(F)C(=S)CCC.N  77.2
CS/C=C(\F)CC(N)(O)O>>CS/C=C(\F)CC(=O)O.N  34.8